Loss of hydrogen bromide, calculated barrier and reaction energy (electronic energies, gas phase; products apart; closed-shell steps only)

barrier, reaction energy in kcal/mol
CC(F)(Br)C1=C(O)CC1 → Br.C/C(F)=C1/CCC1=O: 17.8 ± 0.7, +6.0 ± 0.7
B[C@@H]1C(=C)ON[C@@H]1Br → BCc1ccno1.Br: 21.2 ± 0.6, -13.7 ± 0.6
COC1(Br)COCCO1 → Br.COC1=COCCO1: 27.9 ± 0.6, +25.1 ± 0.7
COC#CC(O)Br → Br.COC#CC=O: 31.2 ± 0.5, +8.9 ± 0.5
CCCC(C)(S)Br → Br.C=C(S)CCC: 38.0 ± 0.5, +19.4 ± 0.5
O=C(F)[C@@H](Br)O[C@H](P)Br → Br.O=C(F)C(Br)OC=P: 38.7 ± 0.6, +14.7 ± 0.6
CC[C@@H]1C[C@H]1CC(=O)Br → Br.CC[C@@H]1C[C@H]1C=C=O: 39.5 ± 0.7, +30.7 ± 0.7
CC1(Br)CCN(N)C1 → Br.CC1=CN(N)CC1: 48.3 ± 0.6, +16.6 ± 0.6
CC1=CCC1(Br)CF → Br.CC1=CC/C1=C\F: 51.7 ± 0.6, +23.4 ± 0.6
NC(CBr)P1CCSC1 → Br.C=C(N)P1CCSC1: 53.7 ± 0.7, +12.4 ± 0.6
CC1=CCC1(Br)CF → Br.CC1=CC=C1CF: 63.3 ± 0.6, +57.5 ± 0.6
CSS[C@@H]1C[C@H]1Br → Br.CSSC1=CC1: 74.5 ± 2.1, +41.7 ± 0.5